Isomers, calculated energies in kJ/mol (gas phase, no zero-point energy; best shapes found; from a machine-learned potential, ±2 kJ/mol)

isomer,energy
C[C@@H]1C[C@]12C=CCNC2,0
C=NCCC#CC(C)C,85
C=C=C(CN=C)C(C)C,93
C=NCC=C=CC(C)C,94
C#CC(CN=C)C(C)C,98
CC(C)C1=C=CCNC1,125

---

isomer,energy
CC(=S)CC=O,0
CC(=S)/C=C/O,4
CC1=CC(O)S1,36

---

isomer,energy
O=C1C=NC(CF)C1,0
O=C1CN=CC(F)C1,9
O=C1C[C@@H]2N[C@H]1[C@@H]2F,77
CC(=O)[C@H]1N=C[C@H]1F,111

---

isomer,energy
CC(O)(Br)C=O,0
C=C(O)C(O)Br,47
O[C@@H]1C[C@@]1(O)Br,113